Computed reactions and their energies (gas phase, electronic energies; relative to separate molecules; from a machine-learned potential, ±0.018 eV)

From C=C=CCCO.C=CC(=C)C
1. CC1=CCC/C(=C/CCO)C1; ΔE = -2.38 eV  ([4+2] cycloaddition)
2. C=C1CC=C(C)CC1CCO; ΔE = -2.36 eV  ([4+2] cycloaddition)

* * *

From C=C=CO.C=CC(=C)C
1. C=C(C)C(C)C(=C)C=O; ΔE = -2.05 eV  (addition)
2. C=CC(=C)CC(O)C=C; ΔE = -1.50 eV  (addition)
3. C=CC(C)(C)CC#CO; ΔE = -0.63 eV  (addition)

* * *

From C=C=COC.C=CC(=C)C
1. C=C1CC=C(C)CC1OC; ΔE = -2.49 eV  ([4+2] cycloaddition)
2. C=C1CC(C)=CCC1OC; ΔE = -2.49 eV  ([4+2] cycloaddition)
3. C#C[C@H](OC)[C@H](C)C(=C)C; ΔE = -0.86 eV  (addition)